Retro-[2+2] cycloaddition: 12 computed examples (gas phase, no zero-point energy; products apart; closed-shell steps only; machine-learned potential)

(barrier, reaction energy; kcal/mol)
- C[C@@H]1S[C@H](F)[C@@H]1N → CC=S.N/C=C\F: 65.9 ± 2.1, 27.8 ± 0.5
- CCC1(C)COC1(C)C → C=C(C)CC.CC(C)=O: 66.7 ± 0.4, 0.6 ± 0.4
- CSCC1C=C(N)O1 → C#CN.CSCC=O: 56.2 ± 0.6, 25.5 ± 0.6
- C[C@@H]1C(=C=O)O[C@@H]1Br → CC=C=C=O.O=CBr: 53.8 ± 2.1, 1.1 ± 0.6
- C=C(C)/C=N/C1(C)CC(=C)O1 → C=C(C)/C=N/C(C)=O.C=C=C: 66.8 ± 0.8, 19.2 ± 0.8
- CC1CN[SiH2]1 → C=N.CC=[SiH2]: 70.7 ± 0.4, 59.6 ± 0.3
- C[C@@H]1CO[C@]1(C)Br → C/C=C(/C)Br.C=O: 65.9 ± 2.1, 15.6 ± 0.5
- CC1=C(S)C(=O)C1 → C=C=O.CC#CS: 66.3 ± 0.5, 42.0 ± 0.5
- CCC1=CP(CC)C1C → C#CCC.C/C=P/CC: 83.7 ± 2.1, 44.4 ± 0.6
- Cl[C@@H]1[C@H]2OC[C@@]12Br → C=O.ClC1C=C1Br: 68.8 ± 2.1, 23.1 ± 0.5
- CC[C@@H]1C[C@H](P)[C@H]1C → C/C=C/CC.C=CP: 67.5 ± 2.1, 23.1 ± 0.6
- FCCC1(Cl)CCC1 → C=C.C=C(Cl)CCF: 66.4 ± 2.1, 24.4 ± 0.6